Substitution at carbon, calculated (gas phase, no zero-point energy; relative to the pair in contact; products in contact; closed-shell steps only; from a machine-learned potential, ±0.6 kcal/mol)

(reaction energy, barrier; kcal/mol)
- C/N=C\C(F)F.C=[O+]C → C=O.C[N+](C)=CC(F)F: -39, 3
- C=NCCC(=O)O.C=[O+]C → C=NCCC(=[OH+])OC.C=O: -9, 13
- C=NCCCl.[Br-] → C=NCCBr.[Cl-]: 5, 21
- C/N=C/Cl.C=C[O-] → C=CO/C=N\C.[Cl-]: -24, 24
- C/N=C/OC(F)(F)F.[Br-] → C/N=C\Br.[O-]C(F)(F)F: 11, 27
- C=CC/C=N/C.C[S-] → C=CSC.C=C[N-]C: 24, 45
- CC#C/C=N\C.C[S-] → CSC.[C-]#C/C=N\C: 16, 46
- C=NC.O=N[O-] → C=[N-].CON=O: 53, 57
- C/C=N\C.[F-] → CF.[CH-]=NC: 55, 66
- C#CCCN=C.[Br-] → C=NCCBr.[C-]#C: 60, 68